Computed barriers and reaction energies (electronic energies, gas phase; products apart; closed-shell steps only)

CN[CH:1](N(C)N)[NH:2][O:3]C>>CN[C:1](N(C)N)=[NH:2].C[OH:3]
broken C1-H4, N2-O3; formed O3-H4
energy change -38.1 ± 0.6 kcal/mol, activation energy 64.8 ± 2.1 kcal/mol